Isomers, calculated energies in eV (electronic energies, gas phase; best shapes found; machine-learned potential)

C[C@H](Br)[C@@](C)(S)CBr  0.00
C[C@H](Br)[C@](C)(Br)CS  0.06 ± 0.02
C[C@@H](S)[C@](C)(Br)CBr  0.12 ± 0.02

CC1(C)[C@H](O)CS[C@H]1Br  0.00
CC(C)C(Br)SCC=O  0.42 ± 0.03
CC(C)C(Br)S/C=C/O  0.76 ± 0.03
CC(C)[CH-][S+](Br)CC=O  1.52 ± 0.03

CC(C)=C(C=O)OCC=O  0.00
C=C(C)[C@]1(C=O)OC[C@@H]1O  0.44 ± 0.02
C=C(C)/C(=C\O)OCC=O  0.45 ± 0.02
C=C1COC[C@]12OC[C@@H]2O  0.58 ± 0.02
C=C1C[C@@H](O)[C@]12OC[C@@H]2O  0.94 ± 0.02

C[C@H]1C[C@@H](C)C(=N)CC1=O  0.00
C[C@@H](N)C1=C[C@H](C)C(=O)C1  0.41 ± 0.03
C=C[C@@]1(N)CC(=O)[C@@H](C)C1  0.47 ± 0.03
C[C@H]1C[C@@]2(CC1=O)N[C@@H]2C  0.89 ± 0.03
CC(=O)[C@@H](C)CC1=N[C@@H]1C  1.75 ± 0.03
CC(C)C(=O)CC1=NC1C  1.86 ± 0.03
C=C(O)[C@@H](C)CC1=N[C@@H]1C  2.22 ± 0.03

C/C=C(/C)SCCC  0.00
C=C(C)CSCCC  0.06 ± 0.02
CCCS[C@H]1C[C@H]1C  0.44 ± 0.02

CC(=O)C1=CC=CC1=O  0.00
O=CCC1=CC=CC1=O  0.30 ± 0.02
O=C=CC1=C(O)CC=C1  0.52 ± 0.02
O=C1CC=CC12CC2=O  0.97 ± 0.02
O=C1C=C[C@H]2[C@]3(O)C[C@]123  1.73 ± 0.02

CCC#C/C(N=C(F)F)=N\S  0.00
CCC1=C=C(N=C(F)F)NS1  0.02 ± 0.03
CCC#C/C(N=C(F)F)=[NH+]\[S-]  0.18 ± 0.03
CCC=C=C(N=S)N=C(F)F  0.85 ± 0.09

C=C1[C]N=C(N)N1  0.00
CC1=C=NC(N)=N1  0.37 ± 0.09
C/C(C#N)=[NH+]/[C-]=N  0.39 ± 0.09
CC1=C=NC(=N)N1  0.55 ± 0.09
CC([NH-])=C=NC#[NH+]  1.01 ± 0.09

C=C(C)/C=C/CBr  0.00
CC(C)=C/C=C\Br  0.01 ± 0.02
CC(C)=C/C=C/Br  0.03 ± 0.02
C=CC(Br)C(=C)C  0.22 ± 0.02
C=C(C)[C@H]1C[C@@H]1Br  0.52 ± 0.02

C=C(N)/N=N/C1=NN(C)CN1  0.00
CC(=N)/N=N/C1=NN(C)CN1  0.02 ± 0.03
C=C(N)N/N=C1/N=[N+](C)C[N-]1  0.70 ± 0.10
C=C(N)/N=N/C1[N-]N(C)C=[NH+]1  0.95 ± 0.03
C=C(N)/N=N/C1=N[NH+](C)C[N-]1  1.14 ± 0.03